Calculated reaction energies (gas phase, electronic energies; relative to the pair in contact; products in contact; closed-shell steps only; ±0.6 kcal/mol)

C=CCO[P+](O)(O)O.O
1. C=CC[OH+]P(O)(O)(O)O; ΔE 31.9 kcal/mol


CCCN=C=[N-].F
1. C=C.C=NC=N.[F-]; ΔE 49.2 kcal/mol